Easiest reactions found, calculated (gas phase, electronic energies; relative to separate molecules; ±0.8 kcal/mol)

Reactions of O=C(O)CC(=O)Cl.c1ccoc1

| product | barrier (kcal/mol) | reaction energy (kcal/mol) |
|---|---|---|
| O=C(O)C[C@]1(Cl)O[C@@H]2C=C[C@H]1O2 | 24.7 | 7.8 |
| O=C(Cl)CC(=O)OC1C=COC1 | 32.3 | 0.8 |

Reactions of C=C(C)CC(=O)Cl.c1ccoc1

| product | barrier (kcal/mol) | reaction energy (kcal/mol) |
|---|---|---|
| C=C(C)C[C@]1(Cl)O[C@H]2C=C[C@@H]1O2 | 33.8 | 12.2 |
| C/C(=C/C(=O)Cl)CC1C=COC1 | 38.0 | -8.3 |
| C/C(=C/C(=O)Cl)CC1CC=CO1 | 39.5 | -11.1 |
| C=C(C)/C=C(/Cl)OC1CC=CO1 | 46.4 | 12.6 |

Reactions of C#CCC(=O)Cl.c1ccoc1

| product | barrier (kcal/mol) | reaction energy (kcal/mol) |
|---|---|---|
| O=C(Cl)CC1=C[C@H]2C=C[C@@H]1O2 | 26.8 | -13.9 |
| C#CC[C@]1(Cl)O[C@H]2C=C[C@@H]1O2 | 28.5 | 10.5 |
| O=C(Cl)C=C=CC1C=COC1 | 38.8 | -10.8 |